Lowest calculated barriers found (gas phase, no zero-point energy; reactants and products apart)

Start: CC#C[C@@]12C[C@@H]1CN2
- C=CCC(=N)C#CC: activation energy 129 ± 9 kJ/mol; reaction energy -107 ± 2 kJ/mol
- C=C=[C-][C@@]12C[C@@H]1C[NH2+]2: activation energy 247 ± 2 kJ/mol; reaction energy +213 ± 2 kJ/mol  ([1,5] hydrogen shift)
- CC=C=C1CC=CN1: activation energy 265 ± 3 kJ/mol; reaction energy -137 ± 2 kJ/mol
- C=C=C=C1NCC1C: activation energy 290 ± 2 kJ/mol; reaction energy -25 ± 2 kJ/mol


Start: CC1=CNC1=O.CC1O/C1=C/N
- CC1=CN[C@@]1(O)[C@@]1(C=N)O[C@@H]1C: activation energy 69 ± 4 kJ/mol; reaction energy -102 ± 4 kJ/mol  (addition)


Start: C/C=C(/C)OC(=O)O
- CCC(C)=O.O=C=O: activation energy 142 ± 1 kJ/mol; reaction energy -66 ± 1 kJ/mol  (loss of carbon dioxide)
- C/C=C(/C)O.O=C=O: activation energy 176 ± 1 kJ/mol; reaction energy -21 ± 1 kJ/mol  (loss of carbon dioxide)
- CC(=O)C(C)C(=O)O: activation energy 262 ± 1 kJ/mol; reaction energy -37 ± 1 kJ/mol  ([1,3] shift of a group)
- C=CC(C)=O.O=CO: activation energy 274 ± 2 kJ/mol; reaction energy +80 ± 1 kJ/mol  (loss of formic acid)